Loss of hydrogen bromide: 6 computed examples (electronic energies, gas phase; machine-learned potential, ±0.5 kcal/mol)

(barrier; kcal/mol)
CC(Br)=C=C(O)NN>>Br.CC#CC(=O)NN  6
C[C@H](Br)[C@H](Br)CN>>Br.C=CC(Br)CN  54
OC(Br)CCS>>Br.O/C=C\CS  42
C[C@H]1C=CC[C@@H]1Br>>Br.CC1C=CC=C1  52
CN[Si@H](S)/C(F)=C/[C@H](O)Br>>Br.CN/[Si](S)=C(F)\C=C\O  48
C#COC(Br)CC>>Br.C#CO/C=C/C  50